[1,6] hydrogen shift: 4 computed examples (electronic energies, gas phase; closed-shell steps only; from a machine-learned potential)

(reaction energy, barrier; kcal/mol)
- C=C1CC([SiH2]O)=CCN1 → CC1=[NH+]CC=C([SiH2][O-])C1: 33.6 ± 0.6, 35.8 ± 0.6
- CCC(=O)C=C=N[SiH](O)N=O → CC/C(O)=C/C#[N+]/[Si](O)=N/[O-]: 20.4 ± 2.1, 39.5 ± 2.2
- C#CC(=O)C(=S)SC → C=C=C([O-])C(=S)[S+]=C: 52.2 ± 2.1, 58.9 ± 2.1
- O=NC1=CN=C=C1 → [O-]/[NH+]=C1/C#CN=C1: 39.2 ± 2.1, 72.6 ± 2.1